Isomers, calculated energies in kcal/mol (gas phase, electronic energies; best shapes found)

C=N[C@H](C)[C@](N)(S)NC < C=N[C@H](C)[C@](N)([S-])[NH2+]C < C=N[C@H](C)[C@]([NH3+])([S-])NC
0.0, 9.3 ± 0.6, 15.2 ± 0.6

C[C@]1(CN)CCC[C@@H]1O < C=CC(O)C(C)(C)CN < C[C@H]1C[C@@](C)(CN)[C@@H]1O
0.0, 12.6 ± 0.6, 14.7 ± 0.6

CC1=CC=[N+]([O-])C1P < C/C(C=P)=C/C=N/O < CC1=C/C(=N/O)C1P < CC(/C=C/N=O)=C\P < C[C@]12C[C@H](N=O)[C@H]1P2 < CC1=C[C@H](N=O)[C@H]1P < C=C1[C@H](P)[C@@H]2[C@H]1N2O
0.0, 3.8 ± 0.6, 15.0 ± 0.6, 20.3 ± 2.1, 29.3 ± 0.6, 32.5 ± 0.6, 42.0 ± 0.6

C#CCNB(N)C(C)=C=C < C=C=C(C)B(C=C=N)NC < C=C=C(C)B1NC/C1=C\N < C=C=C(C)B=NC/C=C\N < C#C/C(C)=[B-]1/NCC1C=[NH2+]
0.0, 6.3 ± 0.7, 13.4 ± 0.7, 22.4 ± 0.7, 48.8 ± 0.7